Retro-[2+2] cycloaddition: 10 computed examples (gas phase, no zero-point energy; products apart; closed-shell steps only)

barrier, reaction energy in kcal/mol
CC[C@@]1(C)OC[C@@]1(F)C=O | C=C(F)C=O.CCC(C)=O | 58 ± 1 | 2 ± 1
C[C@]1(O)O[C@@](C)(S)O1 | CC(=O)O.CC(=O)S | 28 ± 1 | -18 ± 1
CC[C@@]1(/C=C(/C)F)CO[C@@H]1Cl | C=C(/C=C(/C)F)CC.O=CCl | 58 ± 1 | 1 ± 1
CC#CC#CC1CO/C1=N/C | C=CC#CC#CC.CN=C=O | 45 ± 1 | -9 ± 1
CC(S)N1COC1=O | C=O.CC(S)N=C=O | 45 ± 1 | 15 ± 1
CC[C@@]1(C)OC[C@@]1(F)C=O | C=O.CC/C(C)=C(/F)C=O | 59 ± 1 | 12 ± 1
CO[C@@]1(N)OC[C@@]1(C)Cl | C=O.CO/C(N)=C(/C)Cl | 37 ± 1 | 23 ± 1
NC1(C(O)F)CCC1 | C=C.C=C(N)C(O)F | 65 ± 2 | 23 ± 1
C=C=C1OC(=C)P1 | C=C=C=O.C=C=P | 63 ± 2 | 23 ± 1
C[C@@]1([SiH3])CC[C@@]1(C)Cl | C/C([SiH3])=C(/C)Cl.C=C | 67 ± 2 | 22 ± 1